Computed reactions, easiest found (gas phase, no zero-point energy; products apart; closed-shell steps only; machine-learned potential)

{"reactant": "C=CC1=N/C(=C\\C)C(C)N1", "reactions_kcal_mol": [{"product": "C=CC(=N)/N=C1/[C@@H](C)[C@H]1C", "barrier": 62.7, "reaction_energy": 39.8, "error": 0.7, "type": "[1,5] shift of a group"}, {"product": "C=CC1=NC(C)C(CC)=N1", "barrier": 80.1, "reaction_energy": -4.7, "error": 0.7, "type": "[1,5] hydrogen shift"}, {"product": "C=C/C(N=C=CC)=N/CC", "barrier": 111.4, "reaction_energy": 33.9, "error": 0.7}]}

{"reactant": "C=C(O)SC(=C)NSC", "reactions_kcal_mol": [{"product": "C=C=O.CSNC(C)=S", "barrier": 22.8, "reaction_energy": -0.4, "error": 0.6, "type": "loss of ketene"}, {"product": "C=C=NSC.CC(O)=S", "barrier": 43.0, "reaction_energy": 11.6, "error": 0.7}, {"product": "C=C(NSC)SC(C)=O", "barrier": 55.3, "reaction_energy": -17.3, "error": 0.6, "type": "[1,3] hydrogen shift"}]}

{"reactant": "CC(=C=NO)CC(=O)C(C)N", "reactions_kcal_mol": [{"product": "C/C(=C/N=O)CC(=O)C(C)N", "barrier": 57.7, "reaction_energy": -5.2, "error": 0.8, "type": "[1,3] hydrogen shift"}, {"product": "C[C@H](C#[N+]O)/C=C(\\[O-])[C@@H](C)N", "barrier": 63.5, "reaction_energy": 53.2, "error": 2.1, "type": "[1,2] hydrogen shift"}, {"product": "CC(C)(C#N)CC(=O)C=N.O", "barrier": 71.7, "reaction_energy": -48.9, "error": 2.2, "type": "loss of water"}]}

{"reactant": "C=C[Si](C)(CC)C(=C)C", "reactions_kcal_mol": [{"product": "C=C.C=C(C)/[Si](C)=C/C", "barrier": 62.5, "reaction_energy": 53.2, "error": 0.7, "type": "loss of ethylene"}, {"product": "C=C1CCC[Si]1(C)CC", "barrier": 68.4, "reaction_energy": -14.8, "error": 2.1}, {"product": "C=CC.C=C[Si](=C)CC", "barrier": 89.0, "reaction_energy": 53.3, "error": 0.7, "type": "loss of propene"}, {"product": "C=C/[Si](C)=C/C.C=CC", "barrier": 92.2, "reaction_energy": 52.5, "error": 0.6, "type": "loss of propene"}, {"product": "C=C(C)[Si]1(C)CCCC1", "barrier": 96.6, "reaction_energy": -16.0, "error": 0.7}, {"product": "C=C[Si]1(C)CCC1(C)C", "barrier": 101.2, "reaction_energy": 2.2, "error": 0.7}]}

{"reactant": "O=C1OC(S)C(=O)N1S", "reactions_kcal_mol": [{"product": "O=C(O)N(S)C(=O)C=S", "barrier": 48.9, "reaction_energy": 15.8, "error": 0.7}, {"product": "O=c1oc(S)c(O)n1S", "barrier": 78.9, "reaction_energy": 18.7, "error": 0.6, "type": "[1,3] hydrogen shift"}, {"product": "O=CN(S)C(=O)C(=O)S", "barrier": 92.1, "reaction_energy": 13.4, "error": 0.7}]}

{"reactant": "C=CCCC1CC(=O)ON1", "reactions_kcal_mol": [{"product": "C[C@@H]1CC[C@@H]2CC(=O)ON21", "barrier": 73.8, "reaction_energy": -18.4, "error": 0.7}, {"product": "C=CCCC1C=C(O)ON1", "barrier": 80.9, "reaction_energy": 26.6, "error": 0.7, "type": "[1,3] hydrogen shift"}, {"product": "C=CCC[C@@H]1C[C@@]2(O)ON12", "barrier": 90.8, "reaction_energy": 37.0, "error": 0.7}, {"product": "C=CC/C=C\\NOC(=C)O", "barrier": 92.7, "reaction_energy": 40.6, "error": 0.7}]}